Calculated barriers (gas phase, electronic energies; relative to the pair in contact; machine-learned potential)

# C[S-].NC(=O)c1ccco1
- CS.N=C([O-])c1ccco1: Ea = 37 ± 3 kJ/mol  (hydrogen transfer between molecules)
- CSC1C=CO/C1=C(\N)[O-]: Ea = 106 ± 3 kJ/mol  (addition)
- CSO/C=C\C=C=C(N)[O-]: Ea = 354 ± 9 kJ/mol